Substituent effects on [R]CBr with cyanomethanide (hydrogen transfer between molecules), calculated (electronic energies, gas phase; relative to the pair in contact; products in contact; lowest routes found; machine-learned potential)

R = isopropenyl: C=C(C)CBr.[CH2-]C#N → CC#N.[CH2-]/C(C)=C/Br

R,barrier / kcal/mol,reaction energy / kcal/mol
methylsulfonyl,4.7 ± 0.6,-7.3 ± 0.6
ethynyl,8.1 ± 0.5,-3.8 ± 0.5
chloro,8.4 ± 0.4,-0.7 ± 0.4
methylsulfinyl,8.8 ± 0.6,-1.1 ± 0.6
4-cyanophenyl,9.0 ± 0.9,-11.9 ± 0.9
isopropenyl,11.4 ± 0.6,4.2 ± 0.6
acetoxy,13.6 ± 0.6,6.1 ± 0.6
methyl,19.6 ± 0.4,16.2 ± 0.4